Isomers by computed energy, eV (gas phase, electronic energies; best shapes found; from a machine-learned potential, ±0.03 eV)

C=C1C(=C)C(C)OC1=O  0.00
C=C1C(=O)OC/C1=C\C  0.07
C=C1C(=O)OC/C1=C/C  0.11
C=CC(=C)C(=C)C(=O)O  0.45
C=C1C(=O)O[C@H]2C[C@@]12C  0.45
C=C(C(C)=O)C(C)=C=O  0.53
C=C(C=O)C(=C)C(C)=O  0.76
CC1OC(=O)C2=C1CC2  0.91

---

C=C1[C@H](OC)NO[C@H]1C  0.00
C=CC(=C)C(NO)OC  0.41
CO[C@@H]1N2O[C@@H](C)[C@@]12C  0.97

---

C=C1CCN(C(C)=O)C1  0.00
C#CCN(CC)C(C)=O  1.37
C=C=CO/C(C)=N\CC  2.30
CCN1C=C=CC1(C)O  3.03

---

C=C(Cl)C(=C\C)/C(C)=N/C  0.00
C/N=C(\C)C1=C(Cl)CC1C  0.04
C=C1/C(=C/C)C(C)(Cl)N1C  0.11
C=C/C(C(=C)Cl)=C(/C)NC  0.11
C=C(Cl)C1(/C(C)=N/C)CC1  0.28